Calculated relative energies of isomers, kcal/mol (gas phase, electronic energies; best shapes found; ±0.7 kcal/mol)

isomer,energy
C[C@@]1(F)NCC[C@H](N)N1,0
CC(=N)NC(N)CCF,6
C[C@]1(F)N[C@@H](N)[CH-]C[NH2+]1,74

isomer,energy
NC(=O)COC(=O)/C=C/C(F)F,0
O=C(/C=C/C(F)F)NC(=O)CO,10
N=C(O)COC(=O)/C=C/C(F)F,12
N=C1COC(=O)CC(C(F)F)O1,15
N=C1COC(O)(/C=C/C(F)F)O1,23
N/C(O)=C\OC(=O)/C=C/C(F)F,25
NC1(O)COC(=C=CC(F)F)O1,51

isomer,energy
NC1=NCCNC1N,0
N=C1NCCNC1N,2
N=C/C(N)=N\CCN,13
NC1=N[CH-]C[NH2+]C1N,60

isomer,energy
C=CC(=O)OCc1ccccc1,0
C=C[C@@]12OCC3=C[C@@H](C=C[C@@H]31)O2,69
C=C=C1OC[C@@H]2C=CC=C[C@H]2O1,71

isomer,energy
CC1(C)C[C@@H](S)[C@H](O)S1,0
CC(C)(S)C/C(S)=C/O,15
CC(C)(S)CC(=S)CO,17

isomer,energy
CC[C@H](C)[C@@H](C)N(C)C=O,0
CC[C@@H]1COCN(C)[C@@H]1C,19
C=C(CC)C(C)N(C)CO,30
C=NCOCC(CC)CC,31
C=N[C@H](C)[C@H](CC)COC,35